Calculated reaction path (gas phase, electronic energies; ±0.6 kcal/mol)

CC(=O)O.O=P([O-])(O)O → C=C([O-])O.O=P(O)(O)O (hydrogen transfer between molecules)

15
reactant, positions in Å
C -1.9 -0.6 -0.7
C -1.2 -1.2 0.5
O -0.3 -1.9 0.5
O -1.9 -0.8 1.6
H -1.5 -1.0 -1.6
H -1.6 0.5 -0.7
H -2.9 -0.7 -0.7
H -1.3 -1.1 2.4
O 1.7 2.3 -1.2
P 1.5 1.3 -0.2
O 0.2 1.2 0.6
O 2.7 1.3 0.8
O 1.6 -0.2 -0.9
H 3.4 1.7 0.3
H 1.2 -0.9 -0.4

15
transition state, 15.1 kcal/mol above the reactant
C -1.7 -0.2 -0.4
C -1.4 -1.3 0.4
O -0.3 -2.0 0.3
O -2.2 -1.6 1.4
H -1.4 -0.2 -1.4
H -0.7 0.7 0.1
H -2.7 0.2 -0.2
H -1.7 -2.3 1.9
O 1.6 1.7 -1.7
P 1.5 1.1 -0.4
O 0.2 1.4 0.4
O 2.7 1.7 0.5
O 1.8 -0.5 -0.3
H 3.2 2.3 -0.0
H 1.0 -1.0 -0.1

15
product, +11.7 kcal/mol relative to the reactant
C -1.9 -0.6 -0.3
C -1.2 -1.3 0.6
O 0.0 -1.7 0.6
O -1.8 -1.5 1.8
H -1.5 -0.6 -1.3
H -0.7 0.9 -0.1
H -2.9 -0.3 -0.1
H -1.1 -1.8 2.4
O 1.9 2.1 -1.8
P 1.4 1.2 -0.7
O 0.0 1.6 -0.1
O 2.4 1.4 0.6
O 1.3 -0.3 -1.0
H 3.2 1.8 0.3
H 0.8 -0.9 -0.4

Changing bonds at start, saddle and product (Å; atoms numbered as listed): C1–H6 1.09, 1.48, 1.96; H6–O11 2.36, 1.16, 0.99